Computed barriers for different R in [R]c1cc(N)[nH]n1 ([1,5] hydrogen shift) (electronic energies, gas phase; lowest routes found; ±3 kJ/mol)

R = methoxymethyl: COCc1cc(N)[nH]n1 → COCc1cc(N)n[nH]1

barrier, kJ/mol
CCc1cc(N)[nH]n1 → CCc1cc(N)n[nH]1: 192
CC(C)c1cc(N)[nH]n1 → CC(C)c1cc(N)n[nH]1: 192
NCc1cc(N)[nH]n1 → NCc1cc(N)n[nH]1: 193
Nc1ccn[nH]1 → Nc1cc[nH]n1: 194
COCc1cc(N)[nH]n1 → COCc1cc(N)n[nH]1: 196
Nc1cc(C2CCC2)n[nH]1 → Nc1cc(C2CCC2)[nH]n1: 197
CC(=O)Cc1cc(N)[nH]n1 → CC(=O)Cc1cc(N)n[nH]1: 201
Nc1cc([N+](=O)[O-])n[nH]1 → Nc1cc([N+](=O)[O-])[nH]n1: 205